Isomers, calculated energies in kcal/mol (gas phase, no zero-point energy; best shapes found)

isomer,energy
NC(=O)c1ccc(O)o1,0.0
NC(=O)C#CCC(=O)O,15.3 ± 0.6
N=C(O)C#CCC(=O)O,26.8 ± 0.6
NC(O)=C=C=CC(=O)O,35.8 ± 0.6
NC(=O)C1=C=CC(O)O1,72.0 ± 2.1

isomer,energy
CS(=O)C#CC[Si](C)(C)C,0.0
[CH2-]C#C[S+](C)O[Si](C)(C)C,2.6 ± 0.7
[CH2-][S+](O)C#CC[Si](C)(C)C,30.7 ± 0.7

isomer,energy
CC(=O)CCC(C)(C)C,0.0
CCCCC(C)(C)C=O,6.7 ± 0.4
CC1CCC(C)(C)CO1,6.7 ± 0.4
C/C=C/CC(C)(C)CO,17.6 ± 0.4
CC1CCC(C)(C)[CH-][OH+]1,85.1 ± 0.4

isomer,energy
OB(O)C#CCc1ccccc1,0.0
OB(O)C#C/C=C1/C=CC=CC1,23.8 ± 0.9
OB(O)C#C[C@@H]1[C@@H]2C=CC=C[C@H]12,34.5 ± 0.8

isomer,energy
C=CC=S,0.0
C=C1CS1,9.3 ± 0.3
C=C=CS,16.9 ± 0.3
C#CCS,19.1 ± 0.3
SC1=CC1,34.2 ± 0.3

isomer,energy
C=C1SCC(C)(N)C1=C,0.0
C=C(SC)C(=C)C(C)=N,14.2 ± 0.6
C=C(N)C(=C)C(=C)SC,17.6 ± 0.6
C=C(N)C1=C(SC)CC1,19.2 ± 0.6
C=C([NH-])C(=C)/C(C)=[S+]\C,63.2 ± 2.1